Loss of chloride: 6 computed examples (gas phase, electronic energies; products in contact; closed-shell steps only; machine-learned potential, ±0.6 kcal/mol)

reaction energy, barrier in kcal/mol
CC[C@H](N)P[C@@H](C)Cl → C/C=P/C([NH3+])CC.[Cl-]: 6.9, 39.4
C[C@H]1OC[C@H](F)[C@@H]1Cl → CC1C=C(F)C[OH+]1.[Cl-]: 61.2, 85.1
CCOC(Cl)NCN → CCO/C=N\C[NH3+].[Cl-]: 2.0, 32.9
C[C@H]1CC[C@@H](Cl)ON1 → O=CCCC1C[NH2+]1.[Cl-]: -4.6, 71.7
CN1CCC(O)(Cl)C1=N → CN1CCC(=O)C1=[NH2+].[Cl-]: -2.0, 17.8
NCC(Cl)C(N)=O → NC(=O)C1C[NH2+]1.[Cl-]: 32.0, 38.0